Computed activation energies (gas phase, no zero-point energy; relative to separate molecules; closed-shell steps only)

Reactions of C=CC(CC)(OC)C(=C)N
* C=CC(CC)(OC)C(C)=N, barrier 67.0 ± 0.7 kcal/mol
* CCC1(OC)CCCC1=N, barrier 73.5 ± 2.1 kcal/mol
* C=C=N.C=C[C-](CC)[OH+]C, barrier 97.6 ± 0.7 kcal/mol
* C=C[C@@]1(OC)CCC[C@@H]1N, barrier 109.3 ± 0.8 kcal/mol

---

Reactions of NCC1(N)C=NOCC1
* C=C.NC/C(N)=C/N=O, barrier 56.5 ± 0.6 kcal/mol
* C=C.NC/C(N)=C\N=O, barrier 58.6 ± 0.7 kcal/mol
* N[C@@]12CCON[C@@H]1NC2, barrier 71.0 ± 0.6 kcal/mol
* NCC1(N)[C]NOCC1, barrier 77.3 ± 0.7 kcal/mol
* C=NOCCC(=N)CN, barrier 77.7 ± 2.1 kcal/mol
* C=CC(N)(/C=N\O)CN, barrier 81.6 ± 0.6 kcal/mol
* NC[C@@]12CCON[C@@H]1N2, barrier 82.7 ± 0.6 kcal/mol

---

Reactions of BOC(=C)C.C1C[C@@H]2O[C@@H]2N1
* BOC(C)(C)N1CC[C@@H]2O[C@@H]21, barrier 54.7 ± 0.8 kcal/mol
* BO[C@@H](C)CN1CC[C@@H]2O[C@@H]21, barrier 58.1 ± 0.8 kcal/mol
* BO[C@H](C)CN1CC[C@@H]2O[C@@H]21, barrier 58.7 ± 0.8 kcal/mol